Computed reactions, easiest found (gas phase, electronic energies; products apart)

From C=CC#CC/C(N)=N\C
* C=CC#CCC(=N)NC, barrier 188 ± 3 kJ/mol; ΔE = -11 ± 3 kJ/mol
From COC1=C(O)CC1C
* C=C(O)/C(=C/C)OC, barrier 142 ± 1 kJ/mol; ΔE = -32 ± 1 kJ/mol
* C[C@H]1C[C@](C)(O)C1=O, barrier 221 ± 8 kJ/mol; ΔE = -104 ± 1 kJ/mol
* CO[C@H]1C(=O)C[C@@H]1C, barrier 263 ± 1 kJ/mol; ΔE = -47 ± 1 kJ/mol
* COC(=C=O)C(C)C, barrier 320 ± 2 kJ/mol; ΔE = -5 ± 1 kJ/mol
From CC(COCN)N=S
* CC1COCNSN1, barrier 127 ± 9 kJ/mol; ΔE = -105 ± 9 kJ/mol
* C/C(COCN)=[NH+]\[S-], barrier 174 ± 9 kJ/mol; ΔE = -67 ± 9 kJ/mol
* CC(/C=[O+]/CN)N[S-], barrier 175 ± 9 kJ/mol; ΔE = 63 ± 9 kJ/mol
* C/C(COCN)=N/S, barrier 228 ± 9 kJ/mol; ΔE = -78 ± 9 kJ/mol
* C=N.CC(CO)N=S, barrier 263 ± 9 kJ/mol; ΔE = 77 ± 9 kJ/mol